Ring opening, calculated barrier (gas phase, electronic energies)

barrier in kJ/mol
CCCC1=NC(N)C1 → C=C(CCC)/N=C\N: 181 ± 2
CC[C@]1(C=N)NN1[C@H](C)CS → CC[C-](C=N)/[NH+]=N/C(C)CS: 152 ± 3
[O-]/C=C/C1CCC1 → [CH2-]CC/C=C/C=O: 160 ± 8
CCCC1=NC(N)C1 → C=C(CCC)/N=C/N: 107 ± 2
CC(C)(Cl)C1=CN2CC12 → CC(C)(Cl)C1=CCN=C1: 113 ± 9
CC1(N)C=CC1 → C=C/C=C(/C)N: 157 ± 2